Isomers, calculated energies in kJ/mol (gas phase, no zero-point energy; best shapes found; machine-learned potential, ±2 kJ/mol)

| isomer | energy |
|---|---|
| CC1=C(C(C)(C)O)C(=O)CO1 | 0 |
| CC(=O)/C(=C/C=O)C(C)(C)O | 65 |
| CC(=O)/C(=C1\CO1)C(C)(C)O | 155 |

| isomer | energy |
|---|---|
| N#CC(=O)SC=O | 0 |
| N#CC(=O)OC=S | 21 |
| [C-]#[N+]C(=O)OC=S | 89 |
| O=C=C=NSC=O | 199 |
| N#C[C@@]12OS[C@@H]1O2 | 238 |

| isomer | energy |
|---|---|
| C[C@@H]1CC[C@@H](O)S1 | 0 |
| OC1CCCCS1 | 8 |
| CC(S)CCC=O | 46 |
| CC(S)C/C=C\O | 73 |
| C/C=C/CC(O)S | 81 |
| C=CCCC(O)S | 90 |

| isomer | energy |
|---|---|
| [SH+]=Cc1ccccc1 | 0 |
| S=C[C+]1C=CC=CC1 | 119 |
| S=CC1C=C[CH+]C=C1 | 152 |
| [SH2+][C]c1ccccc1 | 306 |

| isomer | energy |
|---|---|
| C=C(CC)/C(S)=C/Cl | 0 |
| CC[C@@H]1C[C@@H](Cl)C1=S | 10 |
| CCC1=C(S)C(Cl)C1 | 12 |

| isomer | energy |
|---|---|
| C=C(C=C=O)SC=O | 0 |
| C=C=CC(=O)OC=S | 39 |
| C#C/C=C(\O)OC=S | 118 |
| C=C=C=C(O)OC=S | 177 |